Retro-[4+2] cycloaddition, calculated (gas phase, electronic energies; products apart; closed-shell steps only; machine-learned potential)

reaction energy, barrier in kJ/mol
- C=CC1ON=C=NS1 → C=CC=O.N#CN=S: -128 ± 9, 5 ± 2
- CN1NC(NS)C=C=C1Cl → C#C/C(Cl)=N/C.N=CNS: -68 ± 3, 129 ± 3
- ClOC1N=CCCS1 → C=C/N=C\OCl.C=S: 169 ± 2, 210 ± 3
- CCC1=CCC=CO1 → C#CCC.C=CC=O: 192 ± 1, 297 ± 1
- C[C@H]1C=CNS[C@]1(Br)CN=O → C/C=C/C=N.O=NCC(=S)Br: 112 ± 3, 180 ± 3
- CC1=NOCC(N)O1 → C=CN.CC(=O)N=O: 176 ± 9, 225 ± 3
- CN1NC(NS)C=C=C1Cl → C#C/C(Cl)=N\C.N=CNS: -59 ± 3, 176 ± 3
- FC1=N[C@H]2N[C@@H]1CS2 → C=S.Fc1c[nH]cn1: 65 ± 2, 93 ± 2
- ClC12COC=C=C1CO2 → C#CC1=C(Cl)OC1.C=O: 19 ± 3, 171 ± 3
- CCC1=C=C(Br)OCC1 → C=C(C#CBr)CC.C=O: 57 ± 3, 180 ± 3
- C[C@H]1OC=C=C2C[C@]21C → C#CC1=C(C)C1.CC=O: 17 ± 2, 168 ± 2
- C=C1CC2=CC2O1 → C=C1C=C1.C=C=O: 62 ± 1, 111 ± 2